Lowest calculated barriers found (gas phase, electronic energies; relative to the pair in contact; products in contact; ±0.02 eV)

Start: COCOCCc1ccccc1.[Cl-]
→ COCCl.[O-]CCc1ccccc1: Ea = 2.07 eV, energy change 1.74 eV

---

Start: CCOCOC.[Cl-]
→ CCOC[O-].CCl: Ea = 1.70 eV, energy change 1.34 eV
→ CCCl.COC[O-]: Ea = 1.77 eV, energy change 1.37 eV
→ CC[O-].COCCl: Ea = 1.97 eV, energy change 1.66 eV
→ C=C.COCO.[Cl-]: Ea = 2.67 eV, energy change 0.18 eV

---

Start: COCOCc1ccco1.[Cl-]
→ CCl.[O-]COCc1ccco1: Ea = 1.39 eV, energy change 1.07 eV